Loss of ketene: 6 computed examples (electronic energies, gas phase; products apart; closed-shell steps only; ±0.6 kcal/mol)

(barrier, reaction energy; kcal/mol)
C#COC(C)(CO)CCO>>C=C(CO)CCO.C=C=O  34  -15
CCC(CC)=[NH+][B-]1(C)CC(=O)C1>>C=C=O.CCC(CC)=NB(C)C  71  6
C=C(O)OCC(C)=O>>C=C=O.CC(=O)CO  47  10
CC(=O)OC(O)P(C)F>>C=C=O.CP(F)C(O)O  78  39
C=C(O)C(O)C#CP>>C=C=O.OC=C=CP  52  19
CC(=O)C(Cl)N=O>>C=C=O.O/N=C/Cl  43  10